Computed reactions, easiest found (gas phase, electronic energies; relative to separate molecules; products apart, ions in contact; closed-shell steps only; from a machine-learned potential)

Reactions of CCOCCCCS
1. CCSCCCCO; Ea = 3.05 ± 0.02 eV, ΔE = -0.27 ± 0.02 eV
2. C=C.OCCCCS; Ea = 3.05 ± 0.02 eV, ΔE = 0.80 ± 0.02 eV
3. C=CCCS.CCO; Ea = 3.07 ± 0.02 eV, ΔE = 0.68 ± 0.02 eV
4. C=CCCOCC.S; Ea = 3.34 ± 0.02 eV, ΔE = 0.89 ± 0.02 eV
5. C=S.CCCOCC; Ea = 3.90 ± 0.03 eV, ΔE = 1.12 ± 0.02 eV

Reactions of CCC(Br)(SC(C)C)C(C)C
1. Br.CCC(SC(C)C)=C(C)C; Ea = 1.53 ± 0.03 eV, ΔE = 0.72 ± 0.04 eV

Reactions of C=C1CC=CN(O)/C1=C/S
1. CC1=C(C=S)N(O)C=CC1; Ea = 1.08 ± 0.03 eV, ΔE = -0.30 ± 0.03 eV
2. CC1=C(C=[SH+])N([O-])C=CC1; Ea = 1.78 ± 0.03 eV, ΔE = 1.00 ± 0.09 eV
3. C=C1CC[C@@H]2N(O)[C@]12C=S; Ea = 2.60 ± 0.03 eV, ΔE = 0.44 ± 0.03 eV

Reactions of CCC(C)(CC)CO
1. C=O.CCC(C)CC; Ea = 3.98 ± 0.02 eV, ΔE = 0.84 ± 0.01 eV
2. CCC(O)(CC)CC; Ea = 4.23 ± 0.01 eV, ΔE = -0.16 ± 0.01 eV

Reactions of CO[C@@H]1C[C@H](SC)[C@H](C)N1
1. CO.CS[C@H]1CC=N[C@H]1C; Ea = 2.24 ± 0.03 eV, ΔE = 0.53 ± 0.03 eV
2. CN[C@@H](C)[C@H](CC=O)SC; Ea = 3.18 ± 0.03 eV, ΔE = 0.09 ± 0.03 eV
3. C=C[C@H](C[C@H](N)OC)SC; Ea = 3.21 ± 0.03 eV, ΔE = 0.49 ± 0.03 eV
4. C.CO[C@@H]1C[C@H](SC)C=N1; Ea = 3.77 ± 0.09 eV, ΔE = 0.59 ± 0.03 eV
5. CO/C=N\[C@@H](C)[C@H](C)SC; Ea = 4.00 ± 0.03 eV, ΔE = 0.27 ± 0.03 eV

Reactions of CN1OC=C1N=O.[SiH3]C1=NN1
1. CN1OC/C1=N/[O-].[SiH3]C1=[N+]=N1; Ea = 1.06 ± 0.04 eV, ΔE = 0.43 ± 0.09 eV
2. CN1OC/C1=N/O[SiH2]C1=NN1; Ea = 1.35 ± 0.04 eV, ΔE = -2.92 ± 0.03 eV